Computed reactions and their energies (electronic energies, gas phase; reactants and products apart; machine-learned potential, ±0.4 kcal/mol)

Start: O=C/C=C/C1CCC1.[SiH4]

| product | reaction energy (kcal/mol) |
|---|---|
| [SiH3]OC/C=C/C1CCC1 | -36.1 |
| [SiH3]O/C=C/CC1CCC1 | -39.1 |

* * *

Start: C=C/C=C/C=O.C=CO

| product | reaction energy (kcal/mol) |
|---|---|
| O=C[C@@H]1C=CC[C@@H](O)C1 | -38.7 |
| C=CC(CC=O)CC=O | -25.8 |
| CC(/C=C/C=O)CC=O | -30.1 |
| O=CCC/C=C\C=C\O | -21.8 |
| C=COC/C=C\CC=O | -7.7 |
| C=COC(C=C)CC=O | -9.6 |

* * *

Start: CONC(C)=C=C(C)NN

| product | reaction energy (kcal/mol) |
|---|---|
| C=O.CC(=N)/C=C(\C)NN | -41.8 |
| CON/C(C)=C/C(C)=N/N | -24.0 |
| CO/C(C(C)=N)=C(/C)NN | -49.5 |